Computed reactions, easiest found (gas phase, electronic energies; relative to separate molecules; from a machine-learned potential, ±4 kJ/mol)

O=[O+][O-].c1ccc(C2CC2)nc1

| product | barrier (kJ/mol) | reaction energy (kJ/mol) |
|---|---|---|
| C1=NC(C2CC2)=C[C@H]2OOO[C@@H]12 | 55 | -87 |
| C1=C[C@H]2OOO[C@H]2C(C2CC2)=N1 | 68 | -95 |
| C1=CN2OOOC2(C2CC2)C=C1 | 95 | 22 |


C[O+]=C1C=CC(=CO[B-](F)(F)F)C=C1

| product | barrier (kJ/mol) | reaction energy (kJ/mol) |
|---|---|---|
| COc1ccc(C(F)OB(F)F)cc1 | 127 | 57 |